Lowest calculated barriers found (gas phase, electronic energies; reactants and products apart; closed-shell steps only; from a machine-learned potential)

# CSC1(C)CN=C=C(CO)C1

| product | barrier (kJ/mol) | reaction energy (kJ/mol) |
|---|---|---|
| CS[C@]1(C)CN=C[C@H](C=O)C1 | 162 ± 9 | -194 ± 3 |
| CS[C@]1(C)CN=C2OC[C@H]2C1 | 272 ± 9 | -141 ± 3 |
| CS[C@]1(C)CN=C2OC[C@@H]2C1 | 272 ± 9 | -143 ± 3 |
| C=O.CSC1(C)CC#CNC1 | 273 ± 4 | 184 ± 3 |

# B/C=C(/CO)N=C

| product | barrier (kJ/mol) | reaction energy (kJ/mol) |
|---|---|---|
| B=C/C(CO)=N\C | 33 ± 2 | 16 ± 2 |
| OCC1=NCBC1 | 75 ± 2 | -114 ± 2 |
| BC=C=NC.C=O | 219 ± 2 | 67 ± 2 |
| BCC1(N=C)CO1 | 238 ± 2 | 57 ± 2 |
| B/C=C1/COCN1 | 245 ± 2 | -63 ± 2 |

# CCO/C(C=O)=C(\C)CC

| product | barrier (kJ/mol) | reaction energy (kJ/mol) |
|---|---|---|
| C/C=C(C)/C(=C\O)OCC | 139 ± 2 | 36 ± 2 |
| C/C=C(C)\C(=C/O)OCC | 143 ± 2 | 31 ± 2 |
| C=C(C)/C(=C\OC)OCC | 327 ± 2 | 91 ± 2 |

# N#CCCS.O=C1CC=CN1

| product | barrier (kJ/mol) | reaction energy (kJ/mol) |
|---|---|---|
| N=C(CCS)Oc1ccc[nH]1 | 133 ± 3 | 1 ± 3 |
| N#CCCSC1CCC(=O)N1 | 145 ± 3 | -98 ± 3 |
| N#CCCSC(=O)C/C=C\N | 162 ± 3 | -23 ± 3 |
| N=C(CCS)C1C=NC(=O)C1 | 184 ± 3 | 4 ± 3 |
| O=C1CC(/N=C/CCS)C=N1 | 239 ± 3 | 31 ± 3 |

# C[C@H]1[C@@H](C)CCC[C@H]1O

| product | barrier (kJ/mol) | reaction energy (kJ/mol) |
|---|---|---|
| C[C@H]1CCC=C[C@H]1C.O | 299 ± 2 | 53 ± 2 |
| CCC(C)CCCC=O | 372 ± 2 | 50 ± 2 |
| C=CC(O)CCCCC | 482 ± 2 | 96 ± 2 |

# C[SiH2]CC(C)(N)SC

| product | barrier (kJ/mol) | reaction energy (kJ/mol) |
|---|---|---|
| CS.C[SiH2]CC(C)=N | 168 ± 2 | 63 ± 2 |
| C[SiH2]/C=C(/C)SC.N | 271 ± 2 | 64 ± 2 |
| C[SiH2]/C=C(\C)SC.N | 271 ± 2 | 67 ± 2 |
| C=C(C[SiH2]C)SC.N | 304 ± 2 | 63 ± 2 |
| CS[SiH](C)C.C[C]N | 400 ± 2 | 123 ± 2 |
| C.C[SiH2]CC(=N)SC | 413 ± 9 | 37 ± 2 |

# C=C1SC1(O)CO

| product | barrier (kJ/mol) | reaction energy (kJ/mol) |
|---|---|---|
| C=C(S)C(=O)CO | 78 ± 2 | -74 ± 2 |
| OCC1(O)CC1=S | 123 ± 2 | 67 ± 2 |
| CC(=S)C(=O)CO | 123 ± 2 | -77 ± 2 |
| C=C(S)/C(O)=C/O | 133 ± 2 | -39 ± 2 |

# NSC1=C(Br)C1.OC(S)C#CS

| product | barrier (kJ/mol) | reaction energy (kJ/mol) |
|---|---|---|
| NS[C@]1(C(=C=S)[C@H](O)S)C[C@@H]1Br | 34 ± 4 | -268 ± 4 |